Isomers by computed energy, kJ/mol (electronic energies, gas phase; best shapes found; machine-learned potential)

O=C(CB(O)O)OC/C=C/Cl < O=C(CB(O)O)OC/C=C\Cl < C=CC(Cl)OC(=O)CB(O)O < C=CC(Cl)OC(=C)OB(O)O < OB(O)/C=C1\OCCC(Cl)O1 < C=CC(Cl)O/C(O)=C/B(O)O < C=CC(Cl)O/C(O)=C\B(O)O
0, 3 ± 3, 4 ± 3, 9 ± 3, 32 ± 3, 60 ± 3, 76 ± 3

C=CC(=C)Cl < C=C/C=C/Cl < ClC1=CCC1 < C=C=C(C)Cl < C=C1CC1Cl
0, 3 ± 1, 38 ± 2, 59 ± 2, 95 ± 2

CC[Si](C)(NC)OC < CN[SiH](OC)C(C)C < CN[Si@H](C)[C@@H](C)OC
0, 54 ± 2, 197 ± 2

C=CC(N)OC(=O)CS(C)(=O)=O < C=CC(N)O/C(O)=C/S(C)(=O)=O < C=CC(N)OC(=O)C=S(C)(=O)O < C=CC(N)OC(=O)CS(=C)(=O)O
0, 58 ± 4, 158 ± 4, 200 ± 4

C=C(/C=C/CO)OC(C)=O < C=C1OC(=C)C(CCO)O1 < C[C@]12OCC(=C[C@@H]1CO)O2
0, 51 ± 2, 223 ± 2

NC[C@H]1O[C@@](O)(F)CP1 < C=C(F)OC(CN)PO < NC[C@H]1O[C@](F)(CO)P1
0, 93 ± 3, 126 ± 3

CCS/C(Cl)=N\NC < C=NNC(Cl)SCC < CCSC(Cl)/N=N/C < CCSN(C)/N=C\Cl
0, 6 ± 2, 15 ± 2, 51 ± 2

C[C@H]1COC(=O)[C@@H]1C(N)=O < C=CCOC(=O)CC(N)=O < CC1CO/C(=C/C(N)=O)O1 < NC1(O)CC=COC(=O)C1 < C=CCOC(=O)/C=C(\N)O < C=CCOC(=O)CC(=N)O
0, 89 ± 3, 121 ± 3, 132 ± 3, 136 ± 3, 143 ± 3

CC(=O)OC1=CCC(C)=C1 < CC#C/C=C/COC(C)=O < C=CC=C=C(C)OC(C)=O < C=CC(C#CC)OC(C)=O < C=C1OCCC(C#CC)O1
0, 126 ± 2, 139 ± 2, 148 ± 2, 218 ± 2

C=CC(=C=CCl)CO < C/C=C(\C#CCl)CO < CCC1=C=C(Cl)OC1
0, 13 ± 2, 84 ± 2